[1,3] hydrogen shift: 10 computed examples (electronic energies, gas phase; closed-shell steps only; ±0.6 kcal/mol)

(barrier, reaction energy; kcal/mol)
- CC/N=C(\C)NC#N → CCN/C(C)=N/C#N: 36.6, -11.1
- CC1C=CCC(=O)N1 → CC1C=CCC(O)=N1: 42.6, +9.1
- CC1(C)CC(=S)CC1=N → CC1(C)CC(S)=CC1=N: 56.4, -4.0
- C=C(O)/C(S)=C(\C)C=N → CC(=O)/C(S)=C(\C)C=N: 59.6, -10.6
- C=C(C)C/C(C)=C(/C)O → C=C(C)CC(C)C(C)=O: 61.6, -9.1
- CCC1COC=C1N → CCC1COCC1=N: 72.8, -3.4
- O=C(CO)SN=C=S → O/C=C(/O)SN=C=S: 74.6, +15.3
- CC(CF)C(N)=S → C/C(CF)=C(/[NH3+])[S-]: 76.7, +34.4
- N=CC(=O)O → N=C=C(O)O: 77.2, +45.0
- CNCC(=N)CF → CNC/C(N)=C\F: 88.4, +4.2